Isomers, calculated energies in kJ/mol (gas phase, electronic energies; best shapes found; ±2 kJ/mol)

| isomer | energy |
|---|---|
| CCC(NC)OC=O | 0 |
| C=NC(CC)OCO | 100 |
| CCC1OCON1C | 205 |
| C/C=C/OCONC | 274 |